Isomers by computed energy, kJ/mol (gas phase, electronic energies; best shapes found; ±2 kJ/mol)

CCC(C)(C)C(=N)Br  0
CC(C)CCC(=N)Br  4
C=C(C)CCC(N)Br  24
CC1(C)CCC1(N)Br  27

---

CC(=O)C(C)(F)C=S  0
CC1(C)OSC=C1F  66
CC(C)=C(F)C=S=O  69
CC1(C)OC1(F)C=S  80
CO/C(C)=C(/F)C=S  89